Computed reactant, transition state and product (gas phase, electronic energies; from a machine-learned potential, ±0.6 kcal/mol)

CC(O)(CF)CCCO → CC(=O)CCCCO.F (loss of hydrogen fluoride)

Start (Å)
C 1.57 1.28 -0.15
C 0.32 0.93 0.64
O 0.66 0.38 1.91
C -0.53 2.17 0.86
F 0.18 3.08 1.65
C -0.54 -0.11 -0.06
C 0.18 -1.42 -0.36
C -0.77 -2.48 -0.87
O -1.35 -2.00 -2.08
H 1.32 1.58 -1.16
H 2.10 2.11 0.34
H 2.24 0.43 -0.19
H 1.08 1.09 2.42
H -1.44 1.92 1.40
H -0.77 2.66 -0.08
H -0.93 0.31 -1.00
H -1.40 -0.31 0.58
H 0.96 -1.27 -1.10
H 0.66 -1.78 0.55
H -0.23 -3.41 -1.04
H -1.55 -2.67 -0.12
H -1.95 -2.67 -2.41

Saddle point (Å), 70 kcal/mol above the start
C 1.71 1.17 -0.23
C 0.54 0.94 0.69
O 0.81 0.43 1.89
C -0.52 1.86 0.68
F 0.30 2.59 2.62
C -0.67 -0.01 -0.13
C 0.11 -1.30 -0.40
C -0.85 -2.37 -0.90
O -1.43 -1.90 -2.11
H 1.41 1.43 -1.24
H 2.30 1.98 0.20
H 2.34 0.28 -0.25
H 0.63 1.37 2.47
H -1.29 1.79 1.42
H -0.63 2.57 -0.14
H -1.04 0.40 -1.07
H -1.48 -0.22 0.55
H 0.87 -1.14 -1.16
H 0.58 -1.63 0.52
H -0.29 -3.29 -1.07
H -1.62 -2.57 -0.15
H -2.01 -2.57 -2.45

Product (Å), -10 kcal/mol from the start
C 2.63 0.91 0.30
C 1.29 0.91 0.96
O 1.16 0.52 2.11
C 0.11 1.41 0.17
F -1.14 0.81 3.27
C -0.90 0.28 -0.09
C -0.31 -0.88 -0.88
C -1.34 -1.94 -1.20
O -2.29 -1.36 -2.08
H 2.58 0.35 -0.64
H 2.91 1.93 0.04
H 3.38 0.48 0.95
H -0.29 0.67 2.90
H -0.37 2.19 0.75
H 0.45 1.84 -0.78
H -1.74 0.69 -0.65
H -1.29 -0.07 0.86
H 0.13 -0.52 -1.81
H 0.50 -1.35 -0.30
H -0.86 -2.80 -1.67
H -1.82 -2.28 -0.27
H -3.01 -1.98 -2.21

Changing bonds at start, saddle and product (Å; atoms numbered as listed): C2–C6 1.52, 1.74, 2.51; O3–H13 0.96, 1.11, 1.66; C4–F5 1.39, 2.23, 3.40; C4–C6 2.46, 2.04, 1.53; F5–H13 2.31, 1.28, 0.94


B/C(=C(\C)O)C(C)C=C → BC1(C(C)=O)[C@H](C)[C@H]1C

Start (Å)
B -1.48 0.67 1.44
C -0.37 0.00 0.67
C -0.23 -1.36 0.71
C -0.93 -2.33 1.60
O 0.64 -2.03 -0.07
C 0.61 0.76 -0.23
C 0.60 2.27 0.00
C 0.34 0.49 -1.69
C 1.25 0.02 -2.56
H -2.22 0.05 2.13
H -1.66 1.85 1.37
H -1.59 -1.84 2.30
H -1.50 -3.03 0.99
H -0.18 -2.91 2.14
H 0.96 -1.46 -0.78
H 1.62 0.41 -0.01
H 0.73 2.50 1.06
H 1.40 2.74 -0.57
H -0.34 2.71 -0.32
H -0.67 0.70 -2.03
H 2.26 -0.19 -2.25
H 1.00 -0.15 -3.59

Saddle point (Å), 29 kcal/mol above the start
B -1.62 0.61 0.94
C -0.25 0.06 0.60
C -0.00 -1.33 0.66
C -0.90 -2.31 1.37
O 0.98 -1.86 0.03
C 0.82 0.94 -0.06
C 0.79 2.40 0.30
C 0.31 0.56 -1.39
C 0.90 -0.46 -2.13
H -2.43 -0.03 1.52
H -1.93 1.72 0.60
H -1.49 -1.84 2.15
H -1.56 -2.78 0.65
H -0.27 -3.08 1.81
H 0.94 -1.33 -1.16
H 1.80 0.50 0.10
H 0.93 2.52 1.38
H 1.60 2.93 -0.20
H -0.15 2.87 0.03
H -0.64 1.00 -1.67
H 1.99 -0.43 -2.17
H 0.41 -0.79 -3.04

Product (Å), -3 kcal/mol from the start
B -1.64 0.61 0.60
C -0.25 0.03 0.39
C 0.12 -1.36 0.80
C -0.98 -2.27 1.30
O 1.27 -1.77 0.76
C 0.96 0.93 0.06
C 0.97 2.39 0.44
C 0.21 0.44 -1.09
C 0.74 -0.61 -2.03
H -2.54 -0.06 0.99
H -1.86 1.75 0.34
H -1.45 -1.85 2.19
H -1.76 -2.36 0.54
H -0.56 -3.24 1.53
H 1.43 -1.28 -1.53
H 1.87 0.39 0.26
H 1.13 2.51 1.51
H 1.78 2.90 -0.08
H 0.04 2.88 0.19
H -0.47 1.15 -1.55
H 1.27 -0.11 -2.85
H -0.07 -1.20 -2.47

Changing bonds at start, saddle and product (Å; atoms numbered as listed): O5–H15 0.97, 1.30, 2.35; C2–C8 2.51, 2.12, 1.60; C9–H15 2.33, 1.30, 1.09


CC1N=CN1C → C/C=N/C=N/C (ring opening)

Start (Å)
C -1.94 -0.20 -0.28
C -0.58 0.44 -0.36
N 0.04 0.46 -1.72
C 1.03 -0.18 -1.19
N 0.56 -0.42 0.10
C 1.34 -0.06 1.28
H -2.67 0.44 -0.77
H -1.92 -1.16 -0.79
H -2.24 -0.35 0.75
H -0.54 1.42 0.10
H 1.96 -0.51 -1.63
H 2.25 -0.66 1.30
H 1.62 1.00 1.29
H 0.77 -0.29 2.17

Saddle point (Å), 22 kcal/mol above the start
C -2.20 -0.40 -0.25
C -0.95 0.37 -0.46
N -0.24 0.27 -1.61
C 0.95 0.15 -1.05
N 0.84 -0.22 0.22
C 1.92 0.06 1.15
H -2.09 -1.42 -0.63
H -3.00 0.09 -0.82
H -2.49 -0.42 0.79
H -0.83 1.27 0.14
H 1.90 0.31 -1.57
H 1.96 -0.71 1.92
H 2.88 0.07 0.62
H 1.79 1.03 1.63

Product (Å), -12 kcal/mol from the start
C -2.70 -0.28 -0.80
C -1.32 0.09 -0.40
N -0.30 -0.50 -0.90
C 0.95 -0.12 -0.40
N 1.19 -0.03 0.85
C 2.55 0.30 1.22
H -2.69 -1.10 -1.52
H -3.22 0.58 -1.23
H -3.27 -0.58 0.08
H -1.19 0.88 0.34
H 1.71 0.02 -1.17
H 2.97 -0.51 1.81
H 3.21 0.48 0.36
H 2.54 1.19 1.85

Bond lengths, start to saddle to product (Å; atoms in order): C2–N5 1.50, 2.01, 2.81